[R]CBr with phosphaethene (addition): calculated barriers against R (gas phase, electronic energies; relative to separate molecules; closed-shell steps only; lowest routes found; from a machine-learned potential)

R = mercapto: C=P.SCBr → CPC(S)Br

barrier, reaction energy (eV)
chloromethyl: 2.02 ± 0.09, -1.20 ± 0.02
H: 2.14 ± 0.09, -1.26 ± 0.01
mercapto: 2.81 ± 0.02, -1.30 ± 0.02
methylthio: 2.90 ± 0.02, -1.28 ± 0.02
trifluoromethyl: 2.90 ± 0.02, -1.20 ± 0.02
bromo: 2.90 ± 0.02, -1.29 ± 0.02